Calculated barriers (gas phase, no zero-point energy; closed-shell steps only)

product, barrier (kJ/mol)

# C[C@@H]1/C(=N\N)[C@](C)(N)[C@H]1O
C/C=C/O.CC(N)=C=NN	267 ± 3  (retro-[2+2] cycloaddition)
C=C[C@H](O)[C@@](C)(N)C#N.N	299 ± 9  (loss of ammonia)
CC/C(=N\N)C(C)(N)C=O	329 ± 3

# CCC(C)C1(NC)COC1
C=C(NC)C(C)CC.C=O	323 ± 9  (retro-[2+2] cycloaddition)
CCCC.CN=C1COC1	439 ± 3